Easiest reactions found, calculated (gas phase, no zero-point energy; products apart; closed-shell steps only; from a machine-learned potential)

reaction, barrier, reaction energy (kcal/mol)
C[C@@]1([SiH3])C[C@@H](N)NO1>>CC(=O)CC(N)N[SiH3]  50.5 ± 2.1  -54.5 ± 0.6
C[C@@]1([SiH3])C[C@@H](N)NO1>>C[C@H]1C[C@@H](N)NO[SiH2]1  52.9 ± 0.6  -36.7 ± 0.6
C[C@@]1([SiH3])C[C@@H](N)NO1>>CC1([SiH3])CC=NO1.N  56.5 ± 0.6  4.0 ± 0.6
C[C@@]1([SiH3])C[C@@H](N)NO1>>C=C(N)N.CC(=O)[SiH3]  61.7 ± 0.6  -15.3 ± 0.6
C[C@@]1([SiH3])C[C@@H](N)NO1>>C=C([SiH3])CC(N)NO  64.5 ± 0.6  6.8 ± 0.6
C[C@@]1([SiH3])C[C@@H](N)NO1>>CC1([SiH3])C=CNO1.N  75.5 ± 0.6  19.4 ± 0.6